Computed activation energies (gas phase, no zero-point energy; machine-learned potential, ±2 kJ/mol)

reactant: CCC(O)(F)C=C=O
product: CCC(=O)C=C=O.F
barrier: 147 kJ/mol

reactant: CCC(O)(F)C=C=O
product: CC/C(F)=C/C(=O)O
barrier: 192 kJ/mol

reactant: CCC(O)(F)C=C=O
product: C#CO.CCC(=O)F
barrier: 217 kJ/mol

reactant: CCC(O)(F)C=C=O
product: C=C=O.CCC(=O)F
barrier: 231 kJ/mol

reactant: CCC(O)(F)C=C=O
product: O=C1CCC(O)(F)C1
barrier: 286 kJ/mol

reactant: CCC(O)(F)C=C=O
product: CCC1(F)C=C(O)O1
barrier: 318 kJ/mol

reactant: CCC(O)(F)C=C=O
product: CC.O=C=CC(=O)F
barrier: 360 kJ/mol